[1,5] hydrogen shift: 18 computed examples (electronic energies, gas phase; closed-shell steps only)

(reaction energy, barrier; eV)
CC1=C(C(=O)P)C(O)N1>>CC1=NC(O)/C1=C(\O)P  0.25 ± 0.03  3.14 ± 0.03
FC/C=C(/F)C1=CC1>>F/C=C/C(F)=C1CC1  -0.68 ± 0.02  1.63 ± 0.03
C=CN(C)C(=O)CC>>C/C=C([O-])/[N+](C)=C\C  1.67 ± 0.02  2.43 ± 0.02
CCC1=C(O)C=C(C)C1>>C=C1C=C(O)C(CC)C1  0.03 ± 0.02  3.31 ± 0.02
N#C/C(C=O)=C\N>>N=C=C(C=N)C=O  1.24 ± 0.02  2.19 ± 0.02
C=NC(=C=O)SCC>>C/C=[S+]\C(=C=O)[N-]C  2.09 ± 0.09  2.22 ± 0.03
C=C(C=C(C)C)C(N)=S>>C=C(C)/C=C(\C)C(N)=S  0.02 ± 0.03  1.63 ± 0.03
C=C(N)[C@H](C(=C)O)[C@@H]1O[C@H]1C>>C=C([O-])[C@@H](C(C)=[NH2+])[C@@H]1O[C@H]1C  1.04 ± 0.03  1.19 ± 0.03
CNC1C=C(CF)C(PS)=C1>>CNC1=CC(PS)=C(CF)C1  -0.41 ± 0.03  1.25 ± 0.03
C=C=C/N=C(/N)CC>>C=C/C=N\C(N)=C/C  -0.33 ± 0.02  1.33 ± 0.02
CNc1nccc(C)n1>>C/N=C1\N=CCC(C)=N1  1.42 ± 0.03  3.85 ± 0.03
ClC1=CC2=C(C1)C2>>ClC1C=C2CC2=C1  0.31 ± 0.02  1.60 ± 0.02
CCC1=C(O)C=C(C)C1>>CCC1=CC(C)C=C1O  0.05 ± 0.02  1.39 ± 0.02
CCC#C/C(Cl)=C(\C)F>>C=C(F)C(Cl)=C=CCC  0.16 ± 0.03  2.34 ± 0.03
CC1SCCC(=N)N1N([SiH3])S>>CC1SCCC(N)=[N+]1N([SiH3])[S-]  0.36 ± 0.03  0.61 ± 0.03
CCC1=CC1=O>>C/C=C1C=C\1O  1.02 ± 0.01  3.28 ± 0.01
C[SiH](O)C#C/C=N/N>>C[SiH](O)C=C=CN=N  0.43 ± 0.02  3.67 ± 0.02
C=C=C=C(C)OC=O>>C=C(C#CC)OC=O  -0.37 ± 0.01  2.62 ± 0.01